Easiest reactions found, calculated (gas phase, electronic energies; reactants and products apart)

reaction, reaction energy, barrier (kcal/mol)
COC[C@]1(N)C=N[C@@H]1Cl -> COC/C(N)=C\N=C\Cl | -12.3 ± 0.6 | 23.2 ± 0.6
COC[C@]1(N)C=N[C@@H]1Cl -> C#N.COC/C(N)=C\Cl | -0.9 ± 0.6 | 53.0 ± 2.1
COC[C@]1(N)C=N[C@@H]1Cl -> [C-]#[N+][C@H](Cl)[C@H](N)COC | 0.1 ± 0.6 | 67.8 ± 0.7
COC[C@]1(N)C=N[C@@H]1Cl -> COC[C@]12N[C@H]1N[C@@H]2Cl | 17.1 ± 0.6 | 74.0 ± 0.7
C#CC(=S)N=C -> C#CC1=NCS1 | -1.9 ± 0.4 | 21.4 ± 0.4
C#CC(=S)N=C -> C#N.C=C=C=S | 5.7 ± 0.4 | 49.6 ± 0.4
C#CC(=S)N=C -> C=[N+]1C=C=C1[S-] | 46.4 ± 0.5 | 56.1 ± 0.4
C#CC(=S)N=C -> C1=C2SC2=NC1 | 21.1 ± 0.7 | 57.9 ± 0.4
C#CC(=S)N=C -> C=NC1=C=CS1 | 57.8 ± 0.4 | 58.7 ± 0.5
C/N=N\CCS.C[SiH](O)CO -> CN(NCCS)[Si](C)(O)CO | -45.1 ± 0.8 | 34.6 ± 0.8
BCC1CO/C1=C\C#C -> C#C[C@H]1BC[C@H]2CO[C@@H]21 | 5.2 ± 0.6 | 27.8 ± 0.6
BCC1CO/C1=C\C#C -> B[C@H]1[C@@H]2CO[C@]12C=C=C | 9.3 ± 0.6 | 68.2 ± 0.6
BCC1CO/C1=C\C#C -> BCC1=C(C=C=C)OC1 | 9.6 ± 0.6 | 79.8 ± 0.6
C=C(CN)NC.CP1CC=CC1 -> C/N=C(/CN)CC1CCP(C)C1 | -19.8 ± 0.9 | 43.8 ± 0.8
CCNSCO.ClC1CC=NC1 -> CCNSCO[C@H]1C[C@H](Cl)CN1 | -12.1 ± 0.8 | 35.7 ± 0.8
CCNSCO.ClC1CC=NC1 -> CCNSCO/C=N\CC(C)Cl | -6.0 ± 0.8 | 84.8 ± 0.8